[4+2] cycloaddition, calculated barrier and reaction energy (electronic energies, gas phase; relative to separate molecules; closed-shell steps only; from a machine-learned potential)

barrier, reaction energy in kcal/mol
- O=N/C=C\F.OC1=CN=CC1 → O=N[C@H]1[C@@H](F)[C@@]2(O)C=N[C@@H]1C2: 18.2 ± 0.8, -28.2 ± 0.8
- FC1=CC=NC1.OC1=COO1 → O[C@@]12OO[C@@H]1N1C=C[C@@]2(F)C1: 21.9 ± 0.8, -22.6 ± 0.8
- C=C=C=C(N)O.N/C=C(\F)CO → N[C@@H]1[C@@](F)(CO)CC#C[C@@]1(N)O: 28.9 ± 0.9, -9.2 ± 0.8
- C=C(N=O)OC.NC1CN=C1Cl → COC1=NO[C@@]2(Cl)[C@@H](N)CN2C1: 10.7 ± 0.8, -49.4 ± 0.8
- C=CC(Br)=C=O.FC(=S)/N=C\Cl → O=C=C(Br)[C@@H]1CSC(F)=N[C@@H]1Cl: 17.7 ± 0.8, -38.2 ± 0.9
- CC#CC(O)=S.O=CC1CC1=O → CC1=C=C(O)SO[C@@H]1[C@H]1CC1=O: 38.1 ± 0.8, 14.7 ± 0.9
- N=C=C=CN=N.O=C1CNC1=S → N=C=C1C=NNC2(CNC2=S)O1: 14.8 ± 0.8, -41.7 ± 0.9
- C=NC(C)=C=S.O=Cc1cccs1 → CC1=NC[C@@H]2C=CS[C@]2(C=O)C1=S: 22.1 ± 0.9, -29.7 ± 0.9
- C#COC=C=O.N#CC(=O)CP → C#COC1N=C=C(CP)OC1=O: 46.6 ± 2.2, 8.0 ± 0.9
- C#CC(=C)C=O.O=C(F)C1=CON1 → O=CC1=C=CC(F)(C2=CON2)OC1: 40.2 ± 0.9, 14.1 ± 0.9